[R]CN=C=N with methanol (addition): calculated barriers against R (gas phase, electronic energies; relative to separate molecules; lowest routes found; from a machine-learned potential, ±0.6 kcal/mol)

R = fluoromethyl: CO.N=C=NCCF → COC(=N)NCCF

| R | barrier (kcal/mol) | reaction energy (kcal/mol) |
|---|---|---|
| trifluoromethoxy | 29.2 | -29.5 |
| fluoro | 31.0 | -29.4 |
| H | 31.7 | -27.1 |
| silyl | 32.3 | -26.7 |
| fluoromethyl | 33.4 | -26.8 |
| acetyl | 33.6 | -27.6 |
| carboxymethyl | 33.8 | -27.5 |
| aminomethyl | 33.9 | -26.6 |
| cyclopropyl | 33.9 | -26.7 |